Loss of hydrogen chloride, calculated (electronic energies, gas phase; closed-shell steps only; machine-learned potential, ±0.6 kcal/mol)

barrier in kcal/mol
C=C(Cl)C(C)N(C)[SiH3] → C=C=C(C)N(C)[SiH3].Cl: 71.2
CS[C@](C)(SS)[C@@](C)(S)Cl → CSC(C)(SS)C(C)=S.Cl: 40.0
CCC(SC)C(=O)Cl → CCC(=C=O)SC.Cl: 44.5
CCC(Cl)/C(C)=C(\C)F → C/C=C/C(C)=C(\C)F.Cl: 43.9
O=C(CS)C(=O)PC(O)Cl → Cl.O=CPC(=O)C(=O)CS: 34.8
BCC/C(Cl)=C\C → BCCC#CC.Cl: 68.2
CCC(=O)C(F)(Cl)CN → CCC(=O)/C(F)=C/N.Cl: 56.6
CC(=C=O)C(=C=S)C(O)Cl → CC(=C=O)C(=C=S)C=O.Cl: 23.1
CC(C)[C@H](CO)[C@@H](C)Cl → C/C=C(\CO)C(C)C.Cl: 58.7
CC1CC1=C=CCl → C#CC1=C(C)C1.Cl: 64.7
C[C@]1(Cl)CCCO[C@H]1F → C=C1CCCOC1F.Cl: 59.5
CO[C@H](C)[C@@H](N)C(C)(C)Cl → C=C(C)[C@H](N)[C@@H](C)OC.Cl: 45.1
CC(Cl)=C=C1COC(C)[SiH2]1 → CC#CC1=[SiH]C(C)OC1.Cl: 61.2
COP(C)OCCCl → C=COP(C)OC.Cl: 63.0
COP(C)OCCCl → COP1CCCO1.Cl: 83.5